Calculated reactions, lowest barriers found (electronic energies, gas phase; products apart; closed-shell steps only)

# C[BH-](C)[N+](C)(C)/C=C/CF
  C=CCF.CB(C)N(C)C   barrier 42.8 ± 0.7 kcal/mol, ΔE -18.1 ± 0.7 kcal/mol
  C[BH-]1C(C(C)CF)[N+]1(C)C   barrier 75.3 ± 0.7 kcal/mol, ΔE -7.4 ± 0.7 kcal/mol
  C.CB(C)N(C)/C=C/CF   barrier 77.5 ± 0.8 kcal/mol, ΔE -29.5 ± 0.7 kcal/mol
  CF.C[BH-]1CC=C[N+]1(C)C   barrier 107.4 ± 0.8 kcal/mol, ΔE 3.8 ± 0.7 kcal/mol

# C1=C2OC2CN1
  [O-]C1=CC[NH+]=C1   barrier 6.4 ± 0.5 kcal/mol, ΔE -55.5 ± 0.4 kcal/mol

# C=C1C=NCC(C)O1
  C=CC/N=C\C(C)=O   barrier 56.8 ± 0.6 kcal/mol, ΔE 12.8 ± 0.6 kcal/mol
  CC1=CN=CC(C)O1   barrier 65.4 ± 0.6 kcal/mol, ΔE -1.7 ± 0.6 kcal/mol
  C/C=C/N=C\C(C)=O   barrier 67.9 ± 0.6 kcal/mol, ΔE 7.6 ± 0.6 kcal/mol
  C=CC/N=C\C(=C)O   barrier 70.9 ± 0.6 kcal/mol, ΔE 20.9 ± 0.6 kcal/mol
  C=C=CN=C.CC=O   barrier 72.5 ± 0.6 kcal/mol, ΔE 48.6 ± 0.6 kcal/mol
  C#C/C=N\CC(C)O   barrier 83.0 ± 0.6 kcal/mol, ΔE 30.8 ± 0.6 kcal/mol
  C[C@]12C=NC[C@H](C1)O2   barrier 102.9 ± 0.6 kcal/mol, ΔE 11.1 ± 0.6 kcal/mol

# C=C(C)C1NCCO1
  C=C(C)/C=N/CCO   barrier 53.4 ± 0.6 kcal/mol, ΔE 0.5 ± 0.6 kcal/mol
  CC(C)=CNCC=O   barrier 57.6 ± 0.6 kcal/mol, ΔE -0.8 ± 0.6 kcal/mol
  CC1=CNCCOC1   barrier 60.1 ± 0.6 kcal/mol, ΔE 1.4 ± 0.6 kcal/mol
  C=C(C)C1[NH2+]C[CH-]O1   barrier 83.5 ± 0.6 kcal/mol, ΔE 74.7 ± 0.6 kcal/mol
  C=CNC(O)C(=C)C   barrier 87.4 ± 0.6 kcal/mol, ΔE 4.0 ± 0.6 kcal/mol
  CC1(C=O)CCCN1   barrier 89.7 ± 0.6 kcal/mol, ΔE -16.0 ± 0.6 kcal/mol

# CCC(CN)CCF
  C=CC(CC)CN.F   barrier 64.4 ± 0.6 kcal/mol, ΔE 11.8 ± 0.6 kcal/mol
  C=C(CC)CCF.N   barrier 73.2 ± 0.6 kcal/mol, ΔE 12.1 ± 0.6 kcal/mol
  C=C(CC)CN.CF   barrier 92.6 ± 0.6 kcal/mol, ΔE 23.8 ± 0.6 kcal/mol

# C=C(F)SN(C)CCCl
  C/N=C/CCl.CC(F)=S   barrier 35.4 ± 0.6 kcal/mol, ΔE -2.3 ± 0.6 kcal/mol
  C=NCCCl.CC(F)=S   barrier 42.3 ± 0.7 kcal/mol, ΔE -0.3 ± 0.6 kcal/mol
  C=CN(C)SC(=C)F.Cl   barrier 62.3 ± 0.6 kcal/mol, ΔE 13.8 ± 0.6 kcal/mol
  C#CSN(C)CCCl.F   barrier 77.9 ± 0.7 kcal/mol, ΔE 26.2 ± 0.6 kcal/mol

# C=CCC(CC)(CCl)CC=N
  C=CC/C(=C/Cl)CC.C=CN   barrier 60.6 ± 0.8 kcal/mol, ΔE 24.2 ± 0.8 kcal/mol
  CCC1(CCl)CCCC(=N)C1   barrier 64.8 ± 2.1 kcal/mol, ΔE -25.6 ± 0.8 kcal/mol

# C#CPOC
  C=C=POC   barrier 48.9 ± 0.3 kcal/mol, ΔE -5.6 ± 0.3 kcal/mol
  C=C=P.C=O   barrier 51.9 ± 0.3 kcal/mol, ΔE 24.3 ± 0.3 kcal/mol
  C#C[P-][OH+]C   barrier 64.8 ± 0.4 kcal/mol, ΔE 46.5 ± 0.3 kcal/mol
  COC=C=P   barrier 65.2 ± 0.4 kcal/mol, ΔE 12.6 ± 0.3 kcal/mol

# CC1(F)SPOC(F)=C1CP
  C/C(F)=C(\CP)C(=O)F.P=S   barrier 24.9 ± 0.8 kcal/mol, ΔE 23.7 ± 0.8 kcal/mol
  C/C(F)=C(/CP)C(=O)F.P=S   barrier 24.9 ± 0.8 kcal/mol, ΔE 21.0 ± 0.8 kcal/mol

# C/N=C(/NCO)OCBr
  C=O.CNC(=N)OCBr   barrier 22.9 ± 0.6 kcal/mol, ΔE 18.6 ± 0.6 kcal/mol
  CN/C(=N/CO)OCBr   barrier 50.5 ± 0.6 kcal/mol, ΔE 3.6 ± 0.6 kcal/mol
  C=N/C(=N/C)OCBr.O   barrier 61.3 ± 0.7 kcal/mol, ΔE 20.5 ± 0.6 kcal/mol
  CN(CO)C(=N)OCBr   barrier 74.8 ± 0.6 kcal/mol, ΔE -1.6 ± 0.6 kcal/mol

# C/C(Cl)=C1/O[C@H](N)[C@H]1N
  C[C@@H](Cl)C(=O)[C@H](N)C=N   barrier 30.3 ± 0.6 kcal/mol, ΔE -14.1 ± 0.6 kcal/mol
  CC(Cl)=C=CN.NC=O   barrier 58.1 ± 0.7 kcal/mol, ΔE 9.1 ± 0.6 kcal/mol
  C=C=C1O[C@H](N)[C@H]1N.Cl   barrier 77.9 ± 0.6 kcal/mol, ΔE 35.5 ± 0.6 kcal/mol

# CC/C(O)=[N+](\N)[BH2-]/C(C)=C(\C)S
  CCC(=O)[N+]1(N)[BH2-]C1(C)C(C)S   barrier 32.8 ± 0.8 kcal/mol, ΔE 14.4 ± 0.9 kcal/mol
  CC/C(O)=[N+]1/[BH2-][C@](C)([C@@H](C)S)N1   barrier 66.6 ± 0.9 kcal/mol, ΔE 6.3 ± 0.8 kcal/mol